Calculated reactions, lowest barriers found (electronic energies, gas phase; reactants and products apart)

Start: OC[Si@@H]1[C@@H]2C=C(O2)[C@H]1Br

| product | barrier (kcal/mol) | reaction energy (kcal/mol) | kind |
|---|---|---|---|
| O=C1C=C[Si@@H](CO)[C@@H]1Br | 12.0 ± 0.7 | -85.8 ± 0.6 | ring opening |
| C#C[C@@H](Br)[Si@@H](C=O)CO | 37.8 ± 0.6 | -40.0 ± 0.6 |  |

* * *

Start: N=C1S[C@@H]2S[C@H]12.O[C@@]1(Cl)[C@@H]2OP21

| product | barrier (kcal/mol) | reaction energy (kcal/mol) | kind |
|---|---|---|---|
| Cl.N=C1S[C@@H]2S[C@H]12.O=C1C2OP12 | 8.8 ± 0.9 | +7.0 ± 0.8 | loss of hydrogen chloride |
| N=C1S[C@H]([S-])[C@@H]1[C@@H]1[O+]=P[C@]1(O)Cl | 32.6 ± 2.2 | -24.0 ± 2.2 |  |

* * *

Start: C=C=NOCSC(N)CS

| product | barrier (kcal/mol) | reaction energy (kcal/mol) | kind |
|---|---|---|---|
| CC#N.NC(CS)SC=O | 22.8 ± 0.7 | -64.8 ± 0.7 |  |

* * *

Start: C=C(C)N(C)P.ONC(O)CF

| product | barrier (kcal/mol) | reaction energy (kcal/mol) | kind |
|---|---|---|---|
| CN(P)C(C)(C)ONC(O)CF | 34.7 ± 0.8 | -16.9 ± 0.8 | addition |

* * *

Start: CC(Br)(CCO)NO

| product | barrier (kcal/mol) | reaction energy (kcal/mol) | kind |
|---|---|---|---|
| Br.C/C(CCO)=N/O | 19.0 ± 0.6 | +8.7 ± 0.6 | loss of hydrogen bromide |
| CC(O)(CCO)NBr | 45.5 ± 0.6 | -13.3 ± 0.6 |  |
| CC(Br)(CCO)[NH2+][O-] | 54.7 ± 0.6 | +15.8 ± 0.6 | [1,2] hydrogen shift |
| C=CC(C)(Br)NO.O | 70.6 ± 0.6 | +15.2 ± 0.6 | loss of water |
| C=O.CC(C)(Br)NO | 94.5 ± 0.6 | +22.2 ± 0.6 | loss of formaldehyde |

* * *

Start: C=NC(C)=C=C(C)N

| product | barrier (kcal/mol) | reaction energy (kcal/mol) | kind |
|---|---|---|---|
| C=[NH+]C(C)=C=C(C)[NH-] | 37.1 ± 0.6 | +34.3 ± 0.6 | [1,5] hydrogen shift |
| CC1=C=C(C)[NH2+]C[N-]1 | 40.6 ± 0.6 | +30.3 ± 0.6 | ring closure (ring of 6) |
| C/N=C(/C)C1=C(N)C1 | 53.5 ± 0.7 | +12.4 ± 0.6 |  |
| C=N/C(C)=C\C(=C)N | 57.6 ± 0.6 | -17.8 ± 0.6 | [1,3] hydrogen shift |
| CC/N=C(/C)C#CN | 69.8 ± 0.6 | -1.2 ± 0.6 | [1,5] shift of a group |

* * *

Start: COCOSBr.FCCC1=CN1

| product | barrier (kcal/mol) | reaction energy (kcal/mol) | kind |
|---|---|---|---|
| COCO[S+](Br)/C(=C/[NH-])CCF | 17.6 ± 0.9 | -55.7 ± 0.8 |  |

* * *

Start: C=C[C@@H](C)[C@@](N)(S)[C@H](C)Cl

| product | barrier (kcal/mol) | reaction energy (kcal/mol) | kind |
|---|---|---|---|
| C=C[C@@H](C)[C@@]([NH3+])([S-])[C@H](C)Cl | 28.4 ± 0.7 | +15.6 ± 0.7 | [1,3] hydrogen shift |
| C=C[C@@H](C)C(=N)[C@H](C)Cl.S | 45.0 ± 0.7 | +15.0 ± 0.7 | loss of hydrogen sulfide |
| C=CC(C)C(N)=S.CCCl | 73.9 ± 0.7 | +3.8 ± 0.7 |  |

* * *

Start: CC(C#N)CP.NC#CC#CO

| product | barrier (kcal/mol) | reaction energy (kcal/mol) | kind |
|---|---|---|---|
| CC(CP)C(=N)C(=C=N)C#CO | 25.2 ± 0.8 | -18.9 ± 0.8 | addition |
| CC(CP)C1=NC(O)=C=C=C1N | 29.2 ± 0.8 | -35.7 ± 0.8 | [4+2] cycloaddition |
| CC(CP)C1=NC(N)=C=C=C1O | 31.4 ± 0.9 | -34.9 ± 0.8 | [4+2] cycloaddition |

* * *

Start: C=C1SC(F)N1O

| product | barrier (kcal/mol) | reaction energy (kcal/mol) | kind |
|---|---|---|---|
| C=C1SC=[N+]1[O-].F | 32.7 ± 0.5 | +19.9 ± 0.5 | loss of hydrogen fluoride |
| CC1=[N+]([O-])C(F)S1 | 41.8 ± 0.5 | +1.4 ± 0.5 | [1,4] hydrogen shift |
| OCC1=NC(F)S1 | 53.7 ± 2.1 | -31.9 ± 0.5 | [1,3] shift of a group |
| C=C(O)N1SC1F | 67.4 ± 0.6 | -16.2 ± 0.5 |  |
| CC1=[N+](O)[C-](F)S1 | 71.1 ± 0.5 | +33.0 ± 0.5 | [1,4] hydrogen shift |

* * *

Start: C[C@@H]1O[C@H]1OP.O=C1C=CC1

| product | barrier (kcal/mol) | reaction energy (kcal/mol) | kind |
|---|---|---|---|
| C[C@@H]1O[C@H]1OP[C@@H]1CCC1=O | 24.4 ± 0.8 | -31.2 ± 0.8 | addition |
| C=C[C@H](OP)O[C@]1(O)C=CC1 | 49.0 ± 0.8 | -12.0 ± 0.8 |  |
| C[C@@H]1O[C@H]1OPO[C@H]1C=CC1 | 49.6 ± 0.8 | -24.8 ± 0.8 | addition |
| C[C@@H]1O[C@H]1OPC1CC(=O)C1 | 59.4 ± 0.8 | -30.7 ± 0.8 | addition |

* * *

Start: O=C(F)SC1=CC=C=N1

| product | barrier (kcal/mol) | reaction energy (kcal/mol) | kind |
|---|---|---|---|
| N#C/C=C\[C]SC(=O)F | 7.0 ± 2.1 | -16.5 ± 2.1 | ring opening |
| [C-]#[N+]C1(SC(=O)F)C=C1 | 47.1 ± 2.1 | -9.4 ± 2.1 | [1,3] shift of a group |